Computed reactions and their energies (electronic energies, gas phase; reactants and products apart; closed-shell steps only; from a machine-learned potential)

{
 "reactant": "C/N=C(/C)C1=CC(C)C1=O",
 "reactions_kj_mol": [
  {
   "product": "C=N/C(C)=C1\\CC(C)C1=O",
   "reaction_energy": -13,
   "error": 3,
   "type": "[1,5] hydrogen shift"
  }
 ]
}

{
 "reactant": "CC1C=C(O)CCC1(C)C",
 "reactions_kj_mol": [
  {
   "product": "CC1CC(=O)CCC1(C)C",
   "reaction_energy": -38,
   "error": 2,
   "type": "[1,3] hydrogen shift"
  },
  {
   "product": "C.CC1(C)C=CC(O)=CC1",
   "reaction_energy": 80,
   "error": 2,
   "type": "loss of methane"
  },
  {
   "product": "CCC(C)(C)C(C)C=C=O",
   "reaction_energy": 73,
   "error": 2
  },
  {
   "product": "C=C(C)CC/C(O)=C\\CC",
   "reaction_energy": 94,
   "error": 2
  }
 ]
}

{
 "reactant": "C=CN1C=C2C(CS)CN21",
 "reactions_kj_mol": [
  {
   "product": "C=C/N=C/C1=NCC1CS",
   "reaction_energy": -246,
   "error": 3,
   "type": "ring opening"
  },
  {
   "product": "C=CN(C=C=CCS)N=C",
   "reaction_energy": -92,
   "error": 3
  }
 ]
}

{
 "reactant": "O=NSCBr",
 "reactions_kj_mol": [
  {
   "product": "C=S.O=NBr",
   "reaction_energy": 93,
   "error": 2
  },
  {
   "product": "N=O.S=CBr",
   "reaction_energy": 126,
   "error": 1
  },
  {
   "product": "O=NCSBr",
   "reaction_energy": 20,
   "error": 2
  },
  {
   "product": "S=NOCBr",
   "reaction_energy": 53,
   "error": 2,
   "type": "[1,3] shift of a group"
  },
  {
   "product": "O=NC(S)Br",
   "reaction_energy": 30,
   "error": 2
  }
 ]
}

{
 "reactant": "CN=C=CC=O.ClC1(Br)CSC1",
 "reactions_kj_mol": [
  {
   "product": "C/N=C1\\SC[C@](Cl)(Br)C[C@H]1C=O",
   "reaction_energy": -194,
   "error": 4
  }
 ]
}

{
 "reactant": "C=C(CCC)C(C)(C)O",
 "reactions_kj_mol": [
  {
   "product": "C=C(C)C(=C)CCC.O",
   "reaction_energy": 48,
   "error": 2,
   "type": "loss of water"
  },
  {
   "product": "C.C=C(CCC)C(C)=O",
   "reaction_energy": 19,
   "error": 2,
   "type": "loss of methane"
  }
 ]
}

{
 "reactant": "CCC(N)(F)S.N#C/N=C/C=S",
 "reactions_kj_mol": [
  {
   "product": "CCC(N)(F)SS/C=C/NC#N",
   "reaction_energy": -110,
   "error": 4,
   "type": "addition"
  }
 ]
}

{
 "reactant": "C=NC1CNC(C)=N1",
 "reactions_kj_mol": [
  {
   "product": "C=[NH+]C1CN=C(C)[N-]1",
   "reaction_energy": 171,
   "error": 2,
   "type": "[1,4] hydrogen shift"
  },
  {
   "product": "C[C@]12C=N[C@H](CN1)N2",
   "reaction_energy": 23,
   "error": 2
  },
  {
   "product": "C=N/C(C)=N\\C=N/C",
   "reaction_energy": 81,
   "error": 2
  },
  {
   "product": "C=NC1C[NH2+]C(=C)[N-]1",
   "reaction_energy": 209,
   "error": 2,
   "type": "[1,3] hydrogen shift"
  },
  {
   "product": "C=N/C(C)=N/C(C)=N",
   "reaction_energy": 31,
   "error": 2
  }
 ]
}

{
 "reactant": "C#CC(C=O)OC",
 "reactions_kj_mol": [
  {
   "product": "C=C=CC=O.C=O",
   "reaction_energy": 3,
   "error": 1,
   "type": "loss of formaldehyde"
  },
  {
   "product": "COc1ccoc1",
   "reaction_energy": -142,
   "error": 1
  },
  {
   "product": "COC1=C=COC1",
   "reaction_energy": 60,
   "error": 1
  },
  {
   "product": "C#C/C=C/O.C=O",
   "reaction_energy": 42,
   "error": 1,
   "type": "loss of formaldehyde"
  },
  {
   "product": "COC=C=CC=O",
   "reaction_energy": -39,
   "error": 1,
   "type": "[1,3] shift of a group"
  }
 ]
}

{
 "reactant": "N=C=C(F)C=O",
 "reactions_kj_mol": [
  {
   "product": "N=C1OC=C1F",
   "reaction_energy": 49,
   "error": 2,
   "type": "ring closure (ring of 4)"
  },
  {
   "product": "N#C/C(F)=C\\O",
   "reaction_energy": -79,
   "error": 2,
   "type": "[1,5] hydrogen shift"
  },
  {
   "product": "N=CC(F)=C=O",
   "reaction_energy": -9,
   "error": 2,
   "type": "[1,3] hydrogen shift"
  },
  {
   "product": "O=CC1(F)C=N1",
   "reaction_energy": 32,
   "error": 2
  },
  {
   "product": "Fc1cnoc1",
   "reaction_energy": -7,
   "error": 2
  },
  {
   "product": "N#CC(F)=C=O.[H][H]",
   "reaction_energy": 96,
   "error": 2,
   "type": "loss of hydrogen"
  }
 ]
}

{
 "reactant": "ClC1=CCOC1.O=C1[C@@H]2CS[C@H]12",
 "reactions_kj_mol": [
  {
   "product": "Cl[C@]1(O[C@H]2[C@@H]3CS[C@@H]32)C=COC1",
   "reaction_energy": -109,
   "error": 4,
   "type": "addition"
  },
  {
   "product": "ClC1=COC[C@@H]1O[C@H]1[C@@H]2CS[C@@H]21",
   "reaction_energy": -85,
   "error": 4,
   "type": "addition"
  }
 ]
}

{
 "reactant": "[NH2+]=NC1N=C([S-])S1",
 "reactions_kj_mol": [
  {
   "product": "NN1SC1N=C=S",
   "reaction_energy": -122,
   "error": 2,
   "type": "[1,4] shift of a group"
  },
  {
   "product": "N/N=C/N=C1SS1",
   "reaction_energy": -136,
   "error": 2,
   "type": "[1,4] shift of a group"
  },
  {
   "product": "N=NC1NC(=S)S1",
   "reaction_energy": -168,
   "error": 2,
   "type": "[1,4] hydrogen shift"
  }
 ]
}